Loss of methylamine: 9 computed examples (gas phase, no zero-point energy; products apart; closed-shell steps only; from a machine-learned potential)

(barrier, reaction energy; kcal/mol)
CC(=O)CC(CO)CCN | C=C(CO)CC(C)=O.CN | 84.7 ± 2.1 | +23.3 ± 0.7
C[C@@H](Cl)[C@@](C)(CN)CO | C/C(=C\O)C(C)Cl.CN | 82.8 ± 2.1 | +21.1 ± 0.6
NCC(S)CO | CN.OCC=S | 70.7 ± 0.5 | +23.3 ± 0.4
CN[C@@H](O)[C@](C)(O)F | CC(O)(F)C=O.CN | 44.6 ± 0.6 | +21.4 ± 0.6
CNC1(O)CCCC1=N | CN.N=C1CCCC1=O | 42.3 ± 0.6 | +14.2 ± 0.6
CSN1CN=CC1(C)CN | CN.CSn1cncc1C | 62.3 ± 2.1 | -2.0 ± 0.7
CCC(C=O)ONC | CCC(=O)C=O.CN | 54.3 ± 0.6 | -26.2 ± 0.6
CN[C@@](O)([C@@H](C)Cl)[C@@H](C)Br | CN.C[C@@H](Cl)C(=O)[C@@H](C)Br | 43.8 ± 0.7 | +9.4 ± 0.7
CC[SiH2]C(C)SCN | CC[SiH2]C(C)=S.CN | 55.9 ± 0.6 | +21.9 ± 0.6